Lowest calculated barriers found (gas phase, electronic energies; relative to separate molecules; products apart, ions in contact; closed-shell steps only; from a machine-learned potential)

From CC[C@@H](C)[C@](C)(O)[SiH2]N

| product | barrier (kcal/mol) | reaction energy (kcal/mol) | kind |
|---|---|---|---|
| CC[C@@H](C)[C@H](C)[Si@H](N)O | 43.3 ± 0.6 | -45.8 ± 0.6 |  |

---

From N#C[N+](=O)[O-].O

| product | barrier (kcal/mol) | reaction energy (kcal/mol) | kind |
|---|---|---|---|
| N#CO.O=NO | 30.2 ± 0.5 | -17.6 ± 0.4 |  |
| N=C(O)[N+](=O)[O-] | 44.2 ± 0.4 | -31.9 ± 0.4 | addition |

---

From C=[N+](C)CC(C)(C)C

| product | barrier (kcal/mol) | reaction energy (kcal/mol) | kind |
|---|---|---|---|
| C=C(C)C.C=[N+](C)C | 43.4 ± 0.6 | 19.4 ± 0.6 |  |
| C=[N+](C)C(C)(C)CC | 52.8 ± 0.6 | -1.1 ± 0.6 |  |
| C.C=[N+]=CC(C)(C)C | 98.8 ± 0.7 | 24.4 ± 0.6 | loss of methane |

---

From C=CC(=C)C.COC#N

| product | barrier (kcal/mol) | reaction energy (kcal/mol) | kind |
|---|---|---|---|
| COC1=NCC(C)=CC1 | 33.5 ± 0.7 | -43.6 ± 0.6 | [4+2] cycloaddition |
| C=CC(=C)C/N=C/OC | 45.2 ± 0.6 | -17.2 ± 0.6 | addition |
| C/C=C(/C)CCOC#N | 58.4 ± 2.1 | -24.2 ± 0.6 | addition |

---

From CC1(F)OS1.Nc1[nH]osoc1Cl

| product | barrier (kcal/mol) | reaction energy (kcal/mol) | kind |
|---|---|---|---|
| CC(=O)F.N[C@@]12NOSO[C@]1(Cl)S2 | -3.0 ± 0.9 | -41.5 ± 0.9 |  |

---

From CC1=CCC1Cl.NC1=NC1Cl

| product | barrier (kcal/mol) | reaction energy (kcal/mol) | kind |
|---|---|---|---|
| C=C1[C@H](Cl)C[C@@H]1[C@@]1(N)N[C@H]1Cl | 40.7 ± 0.8 | -21.5 ± 0.8 | addition |
| C[C@@]1(N2C(N)=C2Cl)CC[C@H]1Cl | 42.7 ± 0.8 | 15.9 ± 0.8 | addition |
| C[C@@H]1[C@H](Cl)C[C@H]1N1C(N)=C1Cl | 46.1 ± 0.8 | 20.0 ± 0.8 | addition |

---

From Cl.N#CC1CO1

| product | barrier (kcal/mol) | reaction energy (kcal/mol) | kind |
|---|---|---|---|
| N=C(Cl)C1CO1 | 38.6 ± 0.4 | -7.5 ± 0.4 | addition |
| N#CC(O)CCl | 42.7 ± 0.4 | -31.1 ± 0.4 |  |
| N#CC(Cl)CO | 43.4 ± 0.4 | -29.5 ± 0.4 |  |
| COC(Cl)C#N | 67.4 ± 0.5 | -18.8 ± 0.4 |  |

---

From CC(=C=S)N(C)CO

| product | barrier (kcal/mol) | reaction energy (kcal/mol) | kind |
|---|---|---|---|
| CC1=C(S)OCN1C | 31.7 ± 0.6 | -13.1 ± 0.6 |  |
| C=[N+](CO)/C(C)=C/[S-] | 32.4 ± 0.6 | 7.0 ± 0.6 | [1,4] hydrogen shift |
| C/N=C(\C)C=S.C=O | 32.6 ± 2.1 | 7.5 ± 0.6 | loss of formaldehyde |
| C=O.CNC(C)=C=S | 42.5 ± 0.6 | 18.9 ± 0.6 | loss of formaldehyde |
| C=NCO.CC#CS | 51.9 ± 0.6 | 29.1 ± 0.6 |  |

---

From C/C(F)=C(\C)[C@@H](C)[C@@H](C)O

| product | barrier (kcal/mol) | reaction energy (kcal/mol) | kind |
|---|---|---|---|
| C[C@@H]1[C@@H](C)[C@@](C)(F)O[C@@H]1C | 70.7 ± 0.7 | -22.2 ± 0.7 |  |
| CC/C(C)=C(/C)F.CC=O | 87.0 ± 0.7 | 13.6 ± 0.7 | loss of acetaldehyde |
| C.C/C(F)=C(\C)C(C)C=O | 88.7 ± 0.7 | 11.4 ± 0.7 | loss of methane |

---

From CP(C)C#N.O=CO

| product | barrier (kcal/mol) | reaction energy (kcal/mol) | kind |
|---|---|---|---|
| CP(C)C(=N)OC=O | 24.4 ± 0.6 | 4.5 ± 0.6 | addition |
| C#N.CP(C)OC=O | 64.2 ± 0.6 | 1.1 ± 0.6 |  |
| CP(C)/C=N/OC=O | 68.8 ± 0.6 | 37.8 ± 0.6 | addition |
| C.CP(C#N)OC=O | 83.6 ± 0.6 | -3.3 ± 0.6 |  |

---

From COO.N#CC#N

| product | barrier (kcal/mol) | reaction energy (kcal/mol) | kind |
|---|---|---|---|
| COOC(=N)C#N | 49.4 ± 0.5 | -14.6 ± 0.5 | addition |

---

From C=[N+](C)Cc1ccncc1

| product | barrier (kcal/mol) | reaction energy (kcal/mol) | kind |
|---|---|---|---|
| C=NCC1=CC(C)N=C[CH+]1 | 89.4 ± 0.7 | 46.5 ± 0.7 | [1,5] shift of a group |